[R]C1CCC(=O)N1: computed barriers against R (gas phase, no zero-point energy; closed-shell steps only; lowest routes found; ±3 kJ/mol)

R = methylsulfonyl: CS(=O)(=O)C1CCC(=O)N1 → CS(=O)(=O)C(N)CC=C=O

R,barrier / kJ/mol,reaction energy / kJ/mol
tert-butyl,347,159
silyl,347,153
methyl,349,150
H,349,151
vinyl,350,152
dimethylamino,350,151
dimethylphosphino,351,152
difluoromethyl,351,148
allyl,351,155
hydroxymethyl,353,150
cyclopropyl,353,151
cyano,353,140
chloromethyl,354,150
fluoromethyl,355,151
chloro,355,140
methoxy,356,149
trifluoromethyl,356,145
bromo,356,134
methoxymethyl,356,155
carbamoyl,356,146
trifluoromethoxy,360,159
methylsulfonyl,361,143